Computed reactions, easiest found (gas phase, electronic energies; reactants and products apart; closed-shell steps only)

{"reactant": "C=CC(=O)/C(O)=C\\CC", "reactions_kcal_mol": [{"product": "CCC1CC=C(O)C1=O", "barrier": 35.7, "reaction_energy": -24.7, "error": 0.4}, {"product": "C=C/C(O)=C(O)/C=C\\C", "barrier": 38.6, "reaction_energy": 9.7, "error": 0.4, "type": "[1,5] hydrogen shift"}, {"product": "C/C=C/C(=O)/C(O)=C\\C", "barrier": 61.5, "reaction_energy": -2.3, "error": 2.0}, {"product": "CC/C=C1/OCCC1=O", "barrier": 69.0, "reaction_energy": -7.7, "error": 0.4}]}

---

{"reactant": "CC(S)ON=S", "reactions_kcal_mol": [{"product": "CC=S.O=NS", "barrier": 30.0, "reaction_energy": 13.8, "error": 0.4}, {"product": "CC=O.S=NS", "barrier": 35.3, "reaction_energy": -7.2, "error": 2.0, "type": "loss of acetaldehyde"}, {"product": "CC1ON=[SH]S1", "barrier": 38.4, "reaction_energy": 17.7, "error": 0.5}, {"product": "CC(=O)S.N=S", "barrier": 38.5, "reaction_energy": -16.5, "error": 2.0}, {"product": "CC(S)SN=O", "barrier": 39.3, "reaction_energy": -8.1, "error": 0.4, "type": "[1,3] shift of a group"}, {"product": "C=CS.O=NS", "barrier": 44.3, "reaction_energy": 16.5, "error": 0.4}, {"product": "CC=S.ON=S", "barrier": 48.7, "reaction_energy": 17.2, "error": 0.4}]}

---

{"reactant": "CC(S)=C(N)N.NC1=CCOC1", "reactions_kcal_mol": [{"product": "CC(S)(NC1=CCOC1)C(N)N", "barrier": 66.6, "reaction_energy": -11.7, "error": 0.9, "type": "addition"}]}